Lowest calculated barriers found (electronic energies, gas phase; products apart; closed-shell steps only; from a machine-learned potential)

C=C1CC(Cl)C(=O)C=N1

| product | barrier (eV) | reaction energy (eV) | kind |
|---|---|---|---|
| C=C1C=CC(=O)C=N1.Cl | 2.50 ± 0.03 | +0.24 ± 0.03 | loss of hydrogen chloride |
| O=C1[C@@H]2CC(=N2)C[C@@H]1Cl | 2.62 ± 0.03 | +2.04 ± 0.03 | ring closure (ring of 4) |
| CC1=[N+]=CC([O-])=C(Cl)C1 | 3.02 ± 0.03 | +1.28 ± 0.09 | [1,4] hydrogen shift |
| C=C1CC(Cl)=C(O)C=N1 | 3.28 ± 0.03 | +0.15 ± 0.03 | [1,3] hydrogen shift |
| C=C1CC(Cl)C(O)=C=N1 | 3.36 ± 0.03 | +2.23 ± 0.03 | [1,3] hydrogen shift |
| C=C(/C=C/Cl)/N=C\C=O | 3.49 ± 0.03 | +1.10 ± 0.03 |  |

CO[C@@H](N)[C@H]1NO1

| product | barrier (eV) | reaction energy (eV) | kind |
|---|---|---|---|
| COCN.N=C=O | 1.63 ± 0.09 | -2.28 ± 0.02 | loss of isocyanic acid |
| COC=N.N=CO | 1.72 ± 0.09 | -1.93 ± 0.02 |  |
| COC(N)C(N)=O | 1.77 ± 0.09 | -3.06 ± 0.02 |  |
| COC(N)/C=[NH+]/[O-] | 1.99 ± 0.02 | -0.25 ± 0.02 | ring opening |
| CO.N=CC1NO1 | 2.56 ± 0.02 | +0.78 ± 0.02 | loss of methanol |

CCC(OC)/C(F)=C/N

| product | barrier (eV) | reaction energy (eV) | kind |
|---|---|---|---|
| C=O.CC/C=C(\F)CN | 2.22 ± 0.03 | +0.60 ± 0.03 | loss of formaldehyde |
| C=O.CCC/C(F)=C/N | 3.18 ± 0.09 | +0.46 ± 0.03 | loss of formaldehyde |

C#CC(N)(F)C#COC

| product | barrier (eV) | reaction energy (eV) | kind |
|---|---|---|---|
| C#CC(=N)C#COC.F | 1.73 ± 0.03 | +0.26 ± 0.03 | loss of hydrogen fluoride |
| COC#CC(N)=C=CF | 2.17 ± 0.03 | -0.09 ± 0.03 | [1,3] shift of a group |
| C#CC(N)(F)C(C)=C=O | 2.76 ± 0.03 | -1.93 ± 0.03 | [1,3] shift of a group |
| C#C.COC#CC(=N)F | 3.24 ± 0.03 | +0.54 ± 0.03 | loss of acetylene |

C#CSC(=O)CC=C=C

| product | barrier (eV) | reaction energy (eV) | kind |
|---|---|---|---|
| C=C=CC=C=O.C=C=S | 2.20 ± 0.03 | +0.67 ± 0.03 |  |
| C#CCOC(=C)SC#C | 2.42 ± 0.03 | +1.33 ± 0.03 | [3,3] sigmatropic shift |
| C#CSC1C=CC(=C)O1 | 3.07 ± 0.03 | -0.55 ± 0.03 |  |

C=CC12C=CC[BH-]1[NH2+]2

| product | barrier (eV) | reaction energy (eV) | kind |
|---|---|---|---|
| C=CC1=CCCBN1 | 1.74 ± 0.03 | -1.52 ± 0.02 |  |
| BC/C=C\C(=N)C=C | 2.04 ± 0.02 | +1.15 ± 0.02 |  |